Calculated reactions, lowest barriers found (gas phase, electronic energies; products apart; closed-shell steps only; ±3 kJ/mol)

reaction, barrier, reaction energy (kJ/mol)
O/C=C1\CC=C(F)P1O -> O=C[C@@]12CC[C@]1(F)P2O | 233 | 80
O/C=C1\CC=C(F)P1O -> O=P/C(F)=C\C/C=C\O | 239 | 70
O/C=C1\CC=C(F)P1O -> O.O=CC1=PC(F)=CC1 | 239 | 78
O/C=C1\CC=C(F)P1O -> O/C=C1\CCC2(F)OP12 | 263 | 23
O/C=C1\CC=C(F)P1O -> O=P/C(=C/O)C/C=C/F | 286 | 35
O/C=C1\CC=C(F)P1O -> O=C/C(C/C=C/F)=P/O | 318 | 39
CN(C#N)C1(C)CN1 -> CC1=NC1.CN=C=N | 198 | 122
CN(C#N)C1(C)CN1 -> CN=C=NCC(C)=N | 261 | -43
CN(C#N)C1(C)CN1 -> C/N=C(\C)CNC#N | 264 | -70
CN(C#N)C1(C)CN1 -> CC1=NC1.CNC#N | 275 | 106
CN(C#N)C1(C)CN1 -> C=C1CN1.CN=C=N | 278 | 156
CN(C#N)C1(C)CN1 -> C/N=C(\C)N(C)C#N | 283 | -76
CN(C#N)C1(C)CN1 -> CC1=CN1.CN=C=N | 327 | 265
C=C(C)/N=C(\CC)NCP -> C=C(C)/N=C(/N)CC.C=P | 229 | 78
C=C(C)/N=C(\CC)NCP -> CCC1N=C(C)CPCN1 | 263 | -29
C=C(C)/N=C(\CC)NCP -> C=C(/N=C(/C)CC)NCP | 341 | 30
C=C(C)/N=C(\CC)NCP -> C=C(C)N=C=NCP.CC | 401 | 103